Calculated reactions (electronic energies, gas phase; relative to separate molecules; closed-shell steps only)

O=[C:3]1[C@H](Cl)[C@@H:2]1N=[O:1] → O=[C:3]1C(Cl)[CH:2]=N[O:1]1 ([1,3] shift of a group): broken C2–C3; formed O1–C3; Ea = 0.34 ± 0.02 eV

O=N[C@@H:1]1C(=O)[C@@H:2]1Cl → O=[N+]=[CH:1]/C([O-])=[CH:2]/Cl (ring opening): broken C1–C2; Ea = 0.68 ± 0.09 eV

O=C1[C@@H:2]([N:1]=O)[C@H:3]1[Cl:4] → O=C1[CH:2]=[CH:3]1.O=[N:1][Cl:4] (fragmentation): broken N1–C2, C3–Cl4; formed N1–Cl4; Ea = 1.48 ± 0.02 eV

O=C1[C@H](Cl)[C@@H:2]1N=[O:1] → O=C1C(Cl)/[C:2]1=N/[OH:1] ([1,3] hydrogen shift): broken C2–H3; formed O1–H3; Ea = 2.18 ± 0.02 eV

NCS[N:1]([OH:2])[CH2:3]CCl → NCS/[N:1]=[CH:3]/CCl.[OH2:2] (loss of water): broken N1–O2, C3–H4; formed O2–H4; Ea = 2.07 ± 0.02 eV

NC[S:1][N:2](CCCl)[OH:3] → ClCC[N:2]=[O:3].NC[SH:1] (fragmentation): broken S1–N2, O3–H4; formed S1–H4; Ea = 2.49 ± 0.02 eV

C[C:1]1=[CH:2]SCC1.O=C/[CH:3]=C\[OH:4] → C[C:1]1([CH:3](C=O)C=[O:4])CCS[CH2:2]1 (addition): broken O4–H5; formed C1–C3, C2–H5; Ea = 1.21 ± 0.03 eV

C1CC([CH3:1])=[CH:2]S1.O/C=C\[CH:4]=[O:3] → O/C=C\[C@@H:4]([C@H:2]1SCCC1=[CH2:1])[OH:3] (addition): broken C1–H5; formed C2–C4, H5–O3; Ea = 1.44 ± 0.04 eV

C1CC([CH3:1])=[CH:2]S1.O=C/[CH:3]=[CH:4]\O → O=C[CH2:3][C@@H:4](O)[C@@H:2]1SCCC1=[CH2:1] (addition): broken C1–H5; formed C2–C4, H5–C3; Ea = 1.62 ± 0.03 eV

C1CC([CH3:1])=[CH:2]S1.O=C/[CH:3]=[CH:4]\O → O=C[C@H:3]([C@H:2]1SCCC1=[CH2:1])[CH2:4]O (addition): broken C1–H5; formed C2–C3, H5–C4; Ea = 1.82 ± 0.03 eV

CC(=S)CC1=C(C)[CH2:1][CH2:2]1 → CC(=S)CC(C(C)=[CH2:1])=[CH2:2] (ring opening): broken C1–C2; Ea = 1.62 ± 0.03 eV

C[C:4]1=C([CH2:3][C:2](=S)[CH3:1])CC1 → C[CH:4]1CCC1=[CH2:3].S=[C:2]=[CH2:1] (fragmentation): broken C1–H5, C2–C3; formed C4–H5; Ea = 2.63 ± 0.09 eV

C[C:1](CC1=[C:3](C)C[CH2:4]1)=[S:2] → C[C@@H:1]1CC2=[CH:4]C[C@@:3]2(C)[S:2]1 (rearrangement): broken C4–H5; formed C1–H5, S2–C3; Ea = 2.76 ± 0.03 eV

COC(F)=[C:2]=[CH2:1].Cl[CH:3]1CO[CH:4]=N1 → CO/C(F)=[CH:2]\[CH2:1][CH:4]1N=[C:3](Cl)CO1 (addition): broken C3–H5; formed C1–C4, C2–H5; Ea = 1.43 ± 0.04 eV

C=[C:1]=[C:2](F)OC.Cl[CH:3]1CO[CH:4]=N1 → C=[C:1]([C@H:2](F)OC)[C@@H:4]1N=[C:3](Cl)CO1 (addition): broken C3–H5; formed C1–C4, C2–H5; Ea = 1.55 ± 0.09 eV

COC(F)=[C:2]=[CH2:1].Cl[CH:3]1CO[CH:4]=N1 → CO/C(F)=[C:2](/[CH3:1])[CH:4]1N=[C:3](Cl)CO1 (addition): broken C3–H5; formed C1–H5, C2–C4; Ea = 1.58 ± 0.04 eV

C=[C:1]=[C:2](F)OC.Cl[CH:3]1CO[CH:4]=N1 → C=[CH:1][C@@:2](F)(OC)[C@@H:4]1N=[C:3](Cl)CO1 (addition): broken C3–H5; formed C1–H5, C2–C4; Ea = 1.81 ± 0.04 eV

NCCC/C(=C/F)[CH:2]([CH3:1])[OH:3] → NCCC/C(=C/F)[CH:2]=[CH2:1].[OH2:3] (loss of water): broken C1–H4, C2–O3; formed O3–H4; Ea = 3.06 ± 0.03 eV

CC(O)/C(=C\F)C[CH2:1][CH2:2][NH2:3] → CC(O)/C(=C\F)C[CH:1]=[CH2:2].[NH3:3] (loss of ammonia): broken C1–H4, C2–N3; formed N3–H4; Ea = 3.25 ± 0.03 eV

CC([OH:1])/[C:2](CCCN)=[CH:3]\F → C[C@H]1[O:1][C@@:2]1(CCCN)[CH2:3]F (rearrangement): broken O1–H4; formed O1–C2, C3–H4; Ea = 3.30 ± 0.03 eV

C[CH:1]([OH:2])/[C:3](=C\F)CCCN → C[CH:1]=[O:2].NCCC/[CH:3]=C\F (loss of acetaldehyde): broken C1–C3, O2–H4; formed C3–H4; Ea = 3.44 ± 0.03 eV

C[CH:1]([OH:2])/[C:3](=C\F)CCCN → C[CH:1]=[O:2].NCCC/[CH:3]=C/F (loss of acetaldehyde): broken C1–C3, O2–H4; formed C3–H4; Ea = 4.28 ± 0.03 eV

CC1[CH2:1]C=NC=[C:2]1CN → C[C@H]1[CH:1]=CN=C[C@H:2]1CN ([1,5] hydrogen shift): broken C1–H3; formed C2–H3; Ea = 1.92 ± 0.03 eV

C[CH:1]1C(CN)=CN=C[CH2:2]1 → C/[CH:1]=C(/C=N\C=[CH2:2])CN (ring opening): broken C1–C2; Ea = 2.27 ± 0.03 eV

C[CH:1]1C[CH:2]=NC=[C:3]1CN → C[C@@:1]12C[C@@H:2]1N=C[C@H:3]2CN (rearrangement): broken C1–H4; formed C1–C2, C3–H4; Ea = 2.63 ± 0.03 eV

NCC1=CN=[CH:3]C[CH:2]1[CH3:1] → NCC1=[CH:2]C[CH:3]([CH3:1])N=C1 ([1,5] shift of a group): broken C1–C2; formed C1–C3; Ea = 2.69 ± 0.03 eV

NC[C:3]1=CN=[CH:2]CC1[CH3:1] → NC[C@@:3]12C=N[CH2:2]C[C@@H]1[CH2:1]2 (rearrangement): broken C1–H4; formed C1–C3, C2–H4; Ea = 2.74 ± 0.03 eV

CC1CC=NC=[C:1]1[CH2:2][NH2:3] → CC1CC=NC=[CH:1]1.[CH2:2]=[NH:3] (fragmentation): broken C1–C2, N3–H4; formed C1–H4; Ea = 4.58 ± 0.03 eV

C[N:1](C)[CH:2](C(=O)O)[OH:3] → C[NH:1]C.O=C(O)[CH:2]=[O:3] (loss of dimethylamine): broken N1–C2, O3–H4; formed N1–H4; Ea = 1.62 ± 0.02 eV

CN(C)[CH:1]([OH:2])[C:3](=O)[OH:4] → CN(C)[CH:1]=[O:2].[O+]#[C-:3].[OH2:4] (fragmentation): broken C1–C3, O2–H5, C3–O4; formed O4–H5; Ea = 2.09 ± 0.02 eV

CN(C)[CH:1](O)C(O)=[O:2] → CN(C)[C:1](O)=C(O)[OH:2] ([1,3] hydrogen shift): broken C1–H3; formed O2–H3; Ea = 3.41 ± 0.02 eV